Easiest reactions found, calculated (electronic energies, gas phase; reactants and products apart; machine-learned potential, ±0.8 kcal/mol)

Start: CC(=O)CCS(=O)(=O)Cl.CCO

| product | barrier (kcal/mol) | reaction energy (kcal/mol) |
|---|---|---|
| CCOS(=O)(O)(Cl)CCC(C)=O | 40.9 | 31.6 |
| C.CCOC(=O)CCS(=O)(=O)Cl | 73.3 | -14.8 |